Loss of ethylene, calculated (electronic energies, gas phase; products apart; closed-shell steps only; machine-learned potential, ±0.6 kcal/mol)

(reaction energy, barrier; kcal/mol)
CCC1N=CCC(C)=C1N>>C=C.CC1=C(N)C=NCC1  28.2  58.2
C=C=C=C(N=C)N(C=C)CC>>C=C.C=C=C/C(N=C)=N/C=C  11.5  60.5
CCC1C[SiH2]CC=N1>>C1=NCC[SiH2]C1.C=C  29.0  62.2
C=CC(C)(Br)OCC>>C=C.C=CC(C)(O)Br  17.3  65.0
C=C(C#CC(C)N)CC>>C=C.C=C=C=CC(C)N  37.4  65.2
CCCN(C)CC>>C=C.CCCNC  21.9  67.8